Loss of acetaldehyde: 6 computed examples (gas phase, no zero-point energy; products apart; closed-shell steps only; ±0.6 kcal/mol)

reaction energy, barrier in kcal/mol
CCO[C@](O)(C=S)[C@@H](O)Br | CC=O.O/C(=C\S)C(O)Br | 6.7 | 41.3
CC(C)C(N)(O)CC=O | CC(C)C(N)=O.CC=O | -3.6 | 56.3
CC(O)C=C=S | C=C=S.CC=O | 14.6 | 64.6
CCC[C@H](C)O[C@H](C)F | CC=O.CCCC(C)F | 13.3 | 75.1
COP(OC)OCCC(C)=O | C=COP(OC)OC.CC=O | 28.5 | 80.3
CCOP(OC)OC | CC=O.COPOC | 37.2 | 83.2